Partners for CC(=O)/C=C/CCl: lowest calculated barriers found (gas phase, electronic energies; relative to separate molecules; machine-learned potential, ±0.03 eV)

| partner | products | barrier (eV) | reaction energy (eV) |
|---|---|---|---|
| nitrone | CC(=O)[C@@H]1CN(C)O[C@H]1CCl | 0.42 | -1.39 |
| 1-methoxybutadiene | CO[C@@H]1C=CC[C@H](CCl)[C@H]1C(C)=O | 0.65 | -1.78 |
| 1,3-butadiene | CC(=O)[C@@H]1CC=CC[C@H]1CCl | 0.75 | -1.93 |
| hydrogen cyanide | CC1=CC(CCl)N=CO1 | 1.16 | -0.74 |
| silane | C/C(=C/CCCl)O[SiH3] | 1.17 | -1.75 |
| phenol | CC(=O)C[C@@H](CCl)[C@H]1C=CC=CC1=O | 1.27 | -0.29 |